Calculated reactions (gas phase, no zero-point energy; from a machine-learned potential, ±0.8 kcal/mol)

**CC1PCC(=C=C=O)N=C1O**
→ CC1PCC(=C=C=O)NC1=O: Ea = 30.8 kcal/mol  ([1,3] hydrogen shift)
→ C[C@H]1C(O)=N[C@]2(C=C=O)CP12: Ea = 44.0 kcal/mol
→ CC1=C(O)N=C(C=C=O)CP1: Ea = 54.0 kcal/mol  ([1,5] hydrogen shift)